Lowest calculated barriers found (electronic energies, gas phase; relative to separate molecules; machine-learned potential, ±0.04 eV)

From C/N=C(\C)BN.C=C1C(=O)C1=O
1. CN1CC2=C(OC1(C)BN)C2=O; activation energy -0.09 eV   energy change -1.37 eV  ([4+2] cycloaddition)
2. C/N=C(\C)B(N)C1(C)C(=O)C1=O; activation energy 0.51 eV   energy change -1.99 eV  (addition)
3. C/N=C(\C)B(N)OC1=C(C)C1=O; activation energy 0.69 eV   energy change -3.53 eV  (addition)
4. C=NC(C)(BN)CC1C(=O)C1=O; activation energy 0.72 eV   energy change -1.19 eV  (addition)
5. C=N[C@@](C)(BN)[C@@]1(O)C(=C)C1=O; activation energy 1.09 eV   energy change -0.99 eV  (addition)
6. C/N=C(\C)B(N)CC1=C(O)C1=O; activation energy 1.19 eV   energy change -2.53 eV  (addition)